Computed reactant, transition state and product (gas phase, no zero-point energy; ±0.4 kcal/mol)

CC(=C=C(O)Cl)[SiH](C)C → CC(=C=C=O)[SiH](C)C.Cl (loss of hydrogen chloride)

Start (Å)
C -1.79 1.51 0.32
C -0.75 0.42 0.36
C -1.03 -0.80 0.76
C -1.18 -2.05 1.10
O -0.93 -2.54 2.35
Cl -1.66 -3.26 -0.06
Si 1.02 0.77 -0.18
C 1.01 1.26 -1.98
C 2.07 -0.73 0.12
H -1.92 1.87 -0.70
H -1.46 2.36 0.92
H -2.75 1.17 0.70
H -1.54 -3.26 2.52
H 1.50 1.91 0.63
H 2.02 1.52 -2.31
H 0.65 0.44 -2.60
H 0.37 2.12 -2.16
H 2.06 -1.01 1.17
H 1.70 -1.58 -0.46
H 3.10 -0.55 -0.18

Saddle point (Å), 39.9 kcal/mol above the start
C -1.72 1.16 0.04
C -0.52 0.32 0.39
C -0.68 -0.79 1.11
C -1.21 -1.80 1.66
O -1.33 -2.76 2.45
Cl -3.21 -2.77 0.54
Si 1.22 0.82 -0.18
C 1.12 1.31 -1.98
C 2.38 -0.58 0.13
H -1.74 1.33 -1.04
H -1.63 2.13 0.51
H -2.64 0.68 0.35
H -2.27 -3.09 2.17
H 1.56 2.00 0.64
H 2.11 1.60 -2.34
H 0.78 0.48 -2.59
H 0.45 2.15 -2.13
H 2.39 -0.87 1.18
H 2.09 -1.46 -0.45
H 3.40 -0.31 -0.15

Product (Å), 4.8 kcal/mol from the start
C -1.62 1.02 -0.15
C -0.42 0.20 0.23
C -0.54 -1.02 0.76
C -1.15 -2.05 1.22
O -1.55 -3.06 1.68
Cl -4.80 -2.78 1.52
Si 1.31 0.90 -0.08
C 1.47 1.34 -1.88
C 2.60 -0.33 0.46
H -1.64 1.16 -1.23
H -1.54 2.02 0.29
H -2.54 0.55 0.18
H -3.55 -3.06 1.66
H 1.39 2.14 0.73
H 2.43 1.81 -2.08
H 1.39 0.45 -2.51
H 0.69 2.04 -2.19
H 2.47 -0.59 1.51
H 2.51 -1.24 -0.13
H 3.60 0.08 0.33

Bond lengths, start to saddle to product (Å; atoms in order): C4–Cl6 1.74, 2.49, 3.73; O5–H13 0.96, 1.03, 2.01; Cl6–H13 2.58, 1.91, 1.28


CC(C)C(C)(O)C1=CC1 → C=C(C1=CC1)C(C)C.O (loss of water)

Start (Å)
C 1.92 -0.61 0.02
C 0.81 -0.21 0.98
C 0.17 -1.46 1.59
C -0.24 0.71 0.33
C 0.36 2.05 -0.09
O -1.24 1.07 1.29
C -0.90 0.08 -0.84
C -1.10 -0.88 -1.68
C -1.95 0.34 -1.89
H 2.42 0.26 -0.42
H 1.54 -1.23 -0.79
H 2.68 -1.19 0.55
H 1.24 0.38 1.79
H -0.35 -2.04 0.84
H -0.53 -1.22 2.39
H 0.95 -2.09 2.03
H 0.84 2.51 0.77
H -0.44 2.70 -0.45
H 1.09 1.92 -0.89
H -1.73 0.27 1.51
H -0.86 -1.86 -2.05
H -1.72 1.01 -2.72
H -3.00 0.32 -1.61

Saddle point (Å), 65.4 kcal/mol above the start
C 2.19 -0.55 0.13
C 0.91 -0.19 0.90
C 0.25 -1.45 1.44
C 0.04 0.62 -0.01
C 0.22 2.02 -0.12
O -1.49 1.18 1.36
C -0.79 -0.05 -0.97
C -1.17 -1.11 -1.62
C -1.80 0.19 -2.06
H 2.71 0.35 -0.23
H 1.96 -1.18 -0.73
H 2.87 -1.09 0.78
H 1.18 0.46 1.73
H 0.02 -2.15 0.64
H -0.68 -1.18 1.95
H 0.91 -1.94 2.15
H 1.11 2.43 0.34
H -0.73 2.14 0.70
H -0.10 2.48 -1.05
H -2.26 1.00 1.90
H -1.10 -2.16 -1.80
H -1.48 0.63 -3.00
H -2.82 0.40 -1.77

Product (Å), 6.2 kcal/mol from the start
C 2.30 -0.69 -0.05
C 1.10 -0.16 0.73
C 0.34 -1.31 1.40
C 0.21 0.66 -0.18
C 0.10 1.99 -0.07
O -2.10 1.01 2.30
C -0.53 -0.02 -1.21
C -0.93 -1.08 -1.85
C -1.49 0.22 -2.35
H 2.88 0.12 -0.48
H 1.97 -1.35 -0.86
H 2.95 -1.27 0.61
H 1.46 0.51 1.51
H -0.01 -2.02 0.65
H -0.52 -0.95 1.96
H 1.00 -1.84 2.08
H 0.63 2.54 0.69
H -1.60 1.27 1.52
H -0.52 2.55 -0.77
H -2.74 1.70 2.42
H -0.93 -2.15 -1.97
H -1.11 0.64 -3.28
H -2.52 0.47 -2.13

Changing bonds at start, saddle and product (Å; atoms numbered as listed): C4–O6 1.43, 2.12, 3.40; C5–H18 1.09, 1.26, 2.44; O6–H18 2.51, 1.38, 0.96


NC1C=CS[SiH2]1 → N/C([SiH3])=C/C=S

Start (Å)
N -1.67 0.78 0.08
C -0.58 -0.10 -0.34
C -0.08 -0.92 0.82
C 1.22 -1.03 1.09
S 2.45 -0.21 0.13
Si 0.94 0.88 -0.91
H -2.02 1.32 -0.71
H -2.46 0.23 0.40
H -0.87 -0.80 -1.14
H -0.81 -1.44 1.44
H 1.60 -1.62 1.91
H 1.17 0.84 -2.37
H 0.85 2.29 -0.49

Saddle point (Å), 49.9 kcal/mol above the start
N -1.82 0.65 0.10
C -0.55 0.20 0.10
C -0.17 -0.88 0.97
C 1.15 -1.11 1.11
S 2.31 -0.31 0.10
Si 0.83 0.81 -1.03
H -2.05 1.48 -0.41
H -2.59 0.03 0.29
H -0.16 -0.46 -1.42
H -0.90 -1.43 1.56
H 1.55 -1.84 1.80
H 1.50 0.80 -2.37
H 0.63 2.29 -0.89

Product (Å), 21.5 kcal/mol from the start
N -1.72 0.73 0.32
C -0.50 0.17 0.16
C -0.05 -0.77 1.06
C 1.21 -1.39 0.96
S 2.35 -1.12 -0.19
Si 0.44 0.79 -1.37
H -2.06 1.40 -0.36
H -2.32 0.48 1.08
H 0.63 -0.23 -2.41
H -0.69 -1.05 1.89
H 1.44 -2.12 1.74
H 1.61 1.62 -1.07
H -0.60 1.73 -1.90

Changing bonds at start, saddle and product (Å; atoms numbered as listed): C2–H9 1.10, 1.70, 2.84; S5–Si6 2.14, 2.17, 2.95; Si6–H9 2.48, 1.66, 1.47